Isomers, calculated energies in kcal/mol (electronic energies, gas phase; best shapes found; ±0.7 kcal/mol)

isomer,energy
CC1COC(=O)/C(=C\N)O1,0.0
CC1COC(O)=C(C=N)O1,13.4
C=CCOC(=O)C(=O)CN,14.0

---

isomer,energy
CC1N=CNC(O)=CC1=O,0.0
C[C@@H]1C(=O)[C@@H]2C(=O)NCN21,6.3
C=CN1CNC(=O)C1C=O,7.5
C/C=N\CNC(=O)C=C=O,10.3
C[C@@H]1C(=O)[C@@H]2C(O)=NCN21,15.6
C[C@@H]1C(=O)[C@H](C=O)N1C=N,24.6